Computed reactions and their energies (electronic energies, gas phase; reactants and products apart; closed-shell steps only; machine-learned potential)

CC1OC(Cl)=NC(=O)S1

| product | reaction energy (kJ/mol) | kind |
|---|---|---|
| CC=S.O=C=NC(=O)Cl | 49 ± 3 | retro-[4+2] cycloaddition |
| CC(=S)OC(Cl)N=C=O | 10 ± 3 |  |
| C=CO/C(Cl)=N\C(O)=S | 107 ± 3 |  |


C=C1[C@@H](C)[C@]1(C)C(=O)O

| product | reaction energy (kJ/mol) | kind |
|---|---|---|
| C=C[C@@H](C)[C@]1(C)OC1=O | 35 ± 2 |  |
| C#CC(C)C(C)=C(O)O | 98 ± 2 |  |


CCCCC(C)OCF

| product | reaction energy (kJ/mol) | kind |
|---|---|---|
| C/C=C/CCC.OCF | 83 ± 3 |  |
| C/C=C\CCC.OCF | 87 ± 3 |  |
| C=O.CCCCC(C)F | 65 ± 3 | loss of formaldehyde |
| CCCCCC.O=CF | -4 ± 3 |  |


CC(C)(C=O)CN

| product | reaction energy (kJ/mol) | kind |
|---|---|---|
| C=N.CC(C)=CO | 131 ± 2 |  |
| CC1(C)CNC1O | 46 ± 2 |  |
| CC(C)(C=N)CO | 14 ± 2 |  |
| C=N.CC(C)C=O | 101 ± 2 |  |
| CCC(C)(N)C=O | -6 ± 2 |  |


C[C@@H]1NC[C@@H]1Cl.N#CC1=C2NC12

| product | reaction energy (kJ/mol) | kind |
|---|---|---|
| C[C@@H]1N[C@H]([C@@H]2NC=C2C#N)[C@@H]1Cl | -337 ± 4 |  |


C#CC(C)/C(C=O)=C\C

| product | reaction energy (kJ/mol) | kind |
|---|---|---|
| C=C[C@@]1(C=O)C(=C)[C@@H]1C | 27 ± 2 |  |
| C/C=C(/C=O)C1(C)C=C1 | 70 ± 2 |  |
| C.C#C/C=C(\C=C)C=O | 68 ± 2 | loss of methane |


C=C=CC(O)N=C

| product | reaction energy (kJ/mol) | kind |
|---|---|---|
| C#CCC/N=C/O | -52 ± 2 | [3,3] sigmatropic shift |
| C#CC.C=NC=O | 40 ± 2 |  |
| C#N.C=C/C=C/O | -55 ± 2 | loss of hydrogen cyanide |
| C=C=CC=O.C=N | 41 ± 2 |  |
| C#C[C@@H]1[C@@H](O)N1C | 60 ± 2 |  |
| OC1C=C2CCN21 | 82 ± 2 |  |


C/C(C#N)=N/C(C)O

| product | reaction energy (kJ/mol) | kind |
|---|---|---|
| CC(=N)C#N.CC=O | 57 ± 2 | loss of acetaldehyde |
| CC(=C=N)/N=C(\C)O | 61 ± 2 | [1,5] hydrogen shift |
| CC(=C=N)/N=C(/C)O | 62 ± 2 | [1,5] hydrogen shift |
| CC1=NC(C)OC1=N | -64 ± 2 |  |
| C=C(C#N)NC(C)O | 15 ± 2 | [1,3] hydrogen shift |
| C=C/N=C(/C)C#N.O | 62 ± 2 | loss of water |
| C.C/C(C#N)=N/C=O | 48 ± 2 | loss of methane |


CCC(=C/O)/C(F)=C(/Cl)CC

| product | reaction energy (kJ/mol) | kind |
|---|---|---|
| CC/C(C=O)=C(\F)C(Cl)CC | -33 ± 3 | [1,5] hydrogen shift |
| CCC(Cl)=C=C(C=O)CC.F | 65 ± 3 | loss of hydrogen fluoride |
| CC[C@@]1(Cl)[C@H](F)[C@]1(C=O)CC | 23 ± 3 |  |
| CC[C@@H](Cl)/C(F)=C1\CC[C@H]1O | 43 ± 3 |  |


CC1(OCl)C=C1N

| product | reaction energy (kJ/mol) | kind |
|---|---|---|
| CC(=O)C=C=N.Cl | -256 ± 2 | loss of hydrogen chloride |
| CC(=O)C#CN.Cl | -191 ± 2 | loss of hydrogen chloride |
| CC1=CC1(N)OCl | 6 ± 2 | [1,3] shift of a group |


CC1(C)CP(O)CC1(C)C

| product | reaction energy (kJ/mol) | kind |
|---|---|---|
| CC1(C)C=PCC1(C)C.O | 131 ± 3 | loss of water |
| CC(C)(C)C(C)(C)CP=O | 81 ± 3 |  |
| C=C(C)C(C)(C)CP(C)O | 75 ± 3 |  |
| C.C=C(C)C(C)(C)CP=O | 151 ± 3 | loss of methane |


C=C/C(=C/COC)CF

| product | reaction energy (kJ/mol) | kind |
|---|---|---|
| COCC1CC=C1CF | 25 ± 3 | ring closure (ring of 4) |
| C=CC(C=C)CF.C=O | 49 ± 3 | loss of formaldehyde |
| C=CC(=C)/C=C\OC.F | 29 ± 3 | loss of hydrogen fluoride |
| C=CC(C=C)=CF.CO | 56 ± 3 | loss of methanol |
| C=CC(=C)/C=C/OC.F | 20 ± 3 | loss of hydrogen fluoride |